Computed activation energies (gas phase, electronic energies; closed-shell steps only; from a machine-learned potential)

reactant: C[C@H]1N[C@@H](C)N(C)NO1
product: C/C=N/C(C)N(C)[NH2+][O-]
barrier: 1.79 ± 0.03 eV

reactant: C[C@H]1N[C@@H](C)N(C)NO1
product: C=CNC(C)ONNC
barrier: 3.06 ± 0.03 eV

reactant: C[C@H]1N[C@@H](C)N(C)NO1
product: C=CN(C)NOC(C)N
barrier: 3.43 ± 0.03 eV

* * *

reactant: CONC1=C([SiH](C)C)OCC1
product: C=O.C[SiH](C)C1OCCC1=N
barrier: 1.00 ± 0.03 eV

reactant: CONC1=C([SiH](C)C)OCC1
product: COC1([SiH](C)C)OCCC1=N
barrier: 1.23 ± 0.04 eV

reactant: CONC1=C([SiH](C)C)OCC1
product: C/C=C(/NOC)C(=O)[SiH](C)C
barrier: 3.00 ± 0.03 eV

reactant: CONC1=C([SiH](C)C)OCC1
product: CONC1=C([SiH](C)C)[OH+]C[CH-]1
barrier: 3.56 ± 0.03 eV

* * *

reactant: CC1=CC[C@H]2C[C@@H]1[C@H]2C
product: C=CC1CC=C(C)CC1
barrier: 2.18 ± 0.02 eV